Calculated reactions, lowest barriers found (gas phase, electronic energies; products apart; machine-learned potential, ±0.03 eV)

reaction, barrier, reaction energy (eV)
BC1C=C=CN=C1O>>Bc1ccc(O)nc1  0.21  -3.34
BC1C=C=CN=C1O>>BC1C=C=CNC1=O  1.43  -0.54
CCC/C(CF)=C(\N)OC=O>>CCCC(=C=N)CF.O=CO  1.59  +0.88
CCC/C(CF)=C(\N)OC=O>>CCCC(C=O)(CF)C(N)=O  1.59  -0.72
CCC/C(CF)=C(\N)OC=O>>C=O.CCC/C(=C\F)C(N)=O  2.36  +0.54
CCC/C(CF)=C(\N)OC=O>>CCC/C(CF)=C1\NC(O)O1  2.83  +0.76
CCC/C(CF)=C(\N)OC=O>>C=C(CF)C(=N)OC=O.CC  3.07  +0.76
CBO[C@H]1COC(O)(O)[C@H]1C>>CBO[C@@H](CO)[C@H](C)C(=O)O  1.68  -0.24
CBO[C@H]1COC(O)(O)[C@H]1C>>CBO[C@H]1COC(=O)[C@H]1C.O  1.84  +0.07
CBO[C@H]1COC(O)(O)[C@H]1C>>CBOC1COC(O)=C1C.O  2.69  +0.92
CBO[C@H]1COC(O)(O)[C@H]1C>>CB1O[C@@H](C)[C@H](C)C(O)(O)O1  3.01  -2.26